Lowest calculated barriers found (gas phase, electronic energies)

reactant: C=C[C@]1([C@H](C)Cl)O[C@@H]1O
product: C/C=C(\OC=O)C(C)Cl
reaction energy: -100 ± 3 kJ/mol
barrier: 131 ± 3 kJ/mol

reactant: C=C[C@]1([C@H](C)Cl)O[C@@H]1O
product: C=C[C@](O)(C=O)[C@H](C)Cl
reaction energy: -59 ± 3 kJ/mol
barrier: 161 ± 3 kJ/mol

reactant: C=C[C@]1([C@H](C)Cl)O[C@@H]1O
product: C[C@H](Cl)C1=CCO[C@@H]1O
reaction energy: -84 ± 3 kJ/mol
barrier: 212 ± 9 kJ/mol

reactant: C=C[C@]1([C@H](C)Cl)O[C@@H]1O
product: C[C@H](Cl)C1=CC[C@@H](O)O1
reaction energy: -99 ± 3 kJ/mol
barrier: 225 ± 9 kJ/mol

reactant: C=C[C@]1([C@H](C)Cl)O[C@@H]1O
product: CC(Cl)/C(C=O)=C/CO
reaction energy: -48 ± 3 kJ/mol
barrier: 240 ± 3 kJ/mol

reactant: C=C[C@]1([C@H](C)Cl)O[C@@H]1O
product: C=C=C(C(O)O)C(C)Cl
reaction energy: +8 ± 3 kJ/mol
barrier: 300 ± 3 kJ/mol

* * *

reactant: O=C[C@H]1[C@@H](Br)[C@H]1N=O
product: O=C[C@@H]1ON=C[C@@H]1Br
reaction energy: -140 ± 2 kJ/mol
barrier: 100 ± 9 kJ/mol

reactant: O=C[C@H]1[C@@H](Br)[C@H]1N=O
product: O=C=CC(CBr)N=O
reaction energy: -46 ± 2 kJ/mol
barrier: 231 ± 9 kJ/mol

reactant: O=C[C@H]1[C@@H](Br)[C@H]1N=O
product: O=C[C@@H]1/C(=N\O)[C@@H]1Br
reaction energy: -11 ± 2 kJ/mol
barrier: 261 ± 2 kJ/mol

reactant: O=C[C@H]1[C@@H](Br)[C@H]1N=O
product: O=N[C@H]1/C(=C\O)[C@H]1Br
reaction energy: +66 ± 2 kJ/mol
barrier: 276 ± 2 kJ/mol